[1,2] hydrogen shift: 6 computed examples (electronic energies, gas phase; closed-shell steps only)

barrier, reaction energy in eV
Cc1[nH+][c-]co1>>CC1N=C=CO1  2.87 ± 0.02  1.56 ± 0.09
CCC(O)C(C)(C)/C(S)=N/O>>CCC(O)C(C)(C)/C(S)=[NH+]/[O-]  2.40 ± 0.03  0.46 ± 0.03
CCC(C)(C)N(C)C#CNS>>CCC(C)(C)N(C)[C]/C=N\S  2.66 ± 0.04  -0.11 ± 0.03
SN=C1CCC1>>[S-][NH+]=C1CCC1  2.11 ± 0.02  0.26 ± 0.02
C=C1C=NCSC1>>C=C1C=NC[SH+][CH-]1  3.91 ± 0.09  2.13 ± 0.02
N=C1CC(F)NN[SiH2]1>>N=C1C[C-](F)[NH2+]N[SiH2]1  3.88 ± 0.03  2.73 ± 0.02